Loss of hydrogen bromide, calculated (gas phase, electronic energies; closed-shell steps only; ±0.6 kcal/mol)

(barrier; kcal/mol)
- CCC1(Br)CCC1=O → Br.CCC1=CCC1=O: 57.6
- C=C1CCC(Br)CC1=C → Br.C=C1C=CCCC1=C: 56.6
- CCC(Br)/C(Cl)=C(\C)CF → Br.C=C(CF)/C(Cl)=C/CC: 36.4
- CCC(Br)/C(Cl)=C(\C)CF → Br.C/C=C\C(Cl)=C(/C)CF: 51.1
- CCC(=O)C(Br)(CF)OC → Br.CCC(=O)/C(=C\F)OC: 43.1
- C[SiH2]OC(Br)CO → Br.C[SiH2]OCC=O: 50.9
- C/C(Br)=C(\C)C1CC1 → Br.C=C=C(C)C1CC1: 62.9
- C=C([SiH2]O)C(CN)CBr → Br.C=C(CN)C(=C)[SiH2]O: 58.9
- CC=C=C(Br)NO → Br.CC=C=C=NO: 33.8
- CN1C[C@@](O)(Br)[C@@H]1F → Br.CN1CC(O)=C1F: 53.9